Isomers, calculated energies in kcal/mol (gas phase, no zero-point energy; best shapes found)

| isomer | energy |
|---|---|
| CC(=O)/C=C1/CCCO1 | 0.0 |
| C=CCC(=O)/C=C(/C)O | 0.3 ± 0.4 |
| CC1=CC(=O)CCCO1 | 0.7 ± 0.4 |
| C=CCC(=O)CC(C)=O | 4.4 ± 0.4 |
| C/C=C/C(=O)CCC=O | 4.5 ± 0.4 |
| CC1=CC(O)=CCCO1 | 10.4 ± 0.4 |
| C=C1C=C(O)CCCO1 | 15.8 ± 0.4 |
| C[C@H]1C=C2O[C@H]2CCO1 | 48.8 ± 0.4 |

---

| isomer | energy |
|---|---|
| CCC1=NCC=C1F | 0.0 |
| CCC1=NC=CC1F | 7.0 ± 0.6 |
| CCC1=N[C@H]2C[C@@]12F | 49.6 ± 0.6 |
| CCC1=C(F)C2CN12 | 55.2 ± 0.6 |
| CCC12CN1C=C2F | 55.9 ± 0.6 |

---

| isomer | energy |
|---|---|
| C=C(C)CC(=O)[O-] | 0.0 |
| C=C(C)/C=C(\[O-])O | 12.6 ± 0.3 |
| [CH-]=C(C)CC(=O)O | 48.4 ± 0.3 |

---

| isomer | energy |
|---|---|
| NCC(=O)[O-] | 0.0 |
| N/C=C(\[O-])O | 28.2 ± 0.3 |
| [O-]C1(O)CN1 | 50.8 ± 0.3 |

---

| isomer | energy |
|---|---|
| CC(C)=NCSC(=S)C#N | 0.0 |
| C=NC(C)(C)SC(=S)C#N | 5.5 ± 0.7 |
| CC1(C)SC2=C=NCN1S2 | 43.0 ± 0.7 |

---

| isomer | energy |
|---|---|
| CCCC/C(C)=N/CC(=O)Cl | 0.0 |
| CCCC/C(C)=N/C(Cl)C=O | 11.7 ± 0.8 |
| CCCC/C(C)=N/C=C(/O)Cl | 15.2 ± 0.8 |

---

| isomer | energy |
|---|---|
| COC(=O)N(N)C(C)CBr | 0.0 |
| COC(=O)N(N)C(C)(C)Br | 1.1 ± 0.7 |
| CO[C@]1(O)NN1[C@@H](C)CBr | 40.6 ± 0.7 |

---

| isomer | energy |
|---|---|
| S/C=C1/CC12CS2 | 0.0 |
| C=C1C/C1=C/SS | 0.8 ± 0.5 |
| S/C=C1/C/C1=C/S | 1.9 ± 0.5 |
| S=CC1=C(CS)C1 | 6.1 ± 0.5 |
| S/C=C1C=C\1CS | 12.8 ± 0.5 |
| SC1SCC2=C1C2 | 14.8 ± 0.5 |

---

| isomer | energy |
|---|---|
| C=C/C=C(/N)Br | 0.0 |
| C=C/C=C(\N)Br | 0.3 ± 0.4 |
| NC1(Br)C=CC1 | 9.2 ± 0.4 |

---

| isomer | energy |
|---|---|
| C=C1CC=C(C)C1(N)ON | 0.0 |
| C=CC/C=C(/C)C(=N)ON | 7.7 ± 0.7 |
| C=C1CC[C@]2(C)N[C@]12ON | 11.5 ± 0.7 |